Loss of hydrogen bromide: 12 computed examples (gas phase, electronic energies; products apart; closed-shell steps only; from a machine-learned potential)

barrier, reaction energy in kcal/mol
C=C1C=NCC(O)(Br)C1 | Br.C=C1C=NCC(O)=C1 | 36.8 ± 0.7 | +13.7 ± 0.7
CC1(Br)SC2=C1NC2 | Br.C=C1SC2=C1NC2 | 57.8 ± 0.6 | +27.1 ± 0.6
CC(C)(Br)CN | Br.C=C(C)CN | 44.9 ± 0.4 | +24.1 ± 0.5
C/C(CO)=C(\Br)CP | Br.CC(=C=CP)CO | 61.2 ± 0.6 | +28.7 ± 0.6
CCC(C)=C=C(Br)CN | Br.C=C(C#CCN)CC | 45.7 ± 0.6 | +20.2 ± 0.6
C[C@H](N)[C@]1(S)C[C@@H](Br)[C@H]1C | Br.C[C@H](N)[C@]1(S)C=C[C@H]1C | 58.6 ± 0.7 | +26.1 ± 0.7
CO[C@H](C)[C@@](F)(Br)/C=C\O | Br.COC(C)/C(F)=C\C=O | 25.9 ± 0.7 | +10.4 ± 0.7
C/C=C(/CO)C(=O)Br | Br.C=CC(=C=O)CO | 42.0 ± 0.6 | +28.5 ± 0.6
C=C(Br)CNN(C)S | Br.C#CCNN(C)S | 69.8 ± 0.6 | +34.1 ± 0.6
C[C@H]1C[C@@](C)(Br)[C@H]1C | Br.C=C1C[C@H](C)[C@@H]1C | 48.4 ± 0.6 | +26.0 ± 0.6
CCC(C)=C=C(Br)CN | Br.CCC(C)=C=C=CN | 54.8 ± 2.1 | +22.7 ± 0.7
CCB(N)/C(C)=C\Br | Br.CC1=CCCB1N | 68.6 ± 0.6 | +0.1 ± 0.6